Isomers by computed energy, kcal/mol (gas phase, no zero-point energy; best shapes found; machine-learned potential, ±0.4 kcal/mol)

C#CC/C(=N\C=C)OC < C=C=CC1CC(OC)=N1 < C#CCC1(OC)CC=N1 < CO[C@]12C=C=C[C@H](C1)N2
0.0, 2.2, 14.1, 41.3

CC1CC=NN1 < C1=NNCCC1 < CCCC=[N+]=[N-] < CC/C=C/N=N < CC/C=C\N=N
0.0, 1.6, 16.5, 18.6, 19.3